Calculated reactions, lowest barriers found (gas phase, electronic energies; products apart; closed-shell steps only)

reaction, barrier, reaction energy (kcal/mol)
CNC/C=C/SN -> C=CCSN.C=N | 50 ± 1 | 16 ± 1
C[C@@H](S)[C@@H](C)CO[SiH3] -> C=CC(C)CO[SiH3].S | 72 ± 1 | 22 ± 1
C[C@@H](S)[C@@H](C)CO[SiH3] -> CC[C@H]1S[C@@H]1C.O[SiH3] | 73 ± 1 | 7 ± 1
C[C@@H](S)[C@@H](C)CO[SiH3] -> C[C@@H](S)[C@@H](C)C=O.[SiH4] | 76 ± 1 | 41 ± 1
C[C@@H](S)[C@@H](C)CO[SiH3] -> C.CC(C=S)CO[SiH3] | 88 ± 2 | 19 ± 1
C[C@@H](S)[C@@H](C)CO[SiH3] -> CC(C)C(S)CO[SiH3] | 89 ± 1 | 0 ± 1
C[C@@H](S)[C@@H](C)CO[SiH3] -> CC(CCS)CO[SiH3] | 94 ± 1 | 2 ± 1
COC(=O)[C@@H](O)[C@H](O)C=O -> COC(=O)C=O.O/C=C\O | 42 ± 1 | 32 ± 1
COC(=O)[C@@H](O)[C@H](O)C=O -> CO[C@@]1(O)OC=C(O)[C@@H]1O | 58 ± 1 | 20 ± 1
COC(=O)[C@@H](O)[C@H](O)C=O -> CO.O=CC(O)C=O.[C-]#[O+] | 59 ± 1 | 36 ± 1
COC(=O)[C@@H](O)[C@H](O)C=O -> CO[C@]1(O)O[C@H](C=O)[C@@H]1O | 60 ± 1 | 27 ± 1
COC(=O)[C@@H](O)[C@H](O)C=O -> COC(=O)CO.O=CC=O | 99 ± 1 | 24 ± 1
COC(=O)[C@@H](O)[C@H](O)C=O -> C=O.COC(=O)C(O)C=O | 108 ± 1 | 26 ± 1
C[Si](C)(C)[C@@H](O)[C@H](O)C=O -> C[Si](C)(C)C=O.O/C=C\O | 38 ± 1 | 30 ± 1
C[Si](C)(C)[C@@H](O)[C@H](O)C=O -> C[Si](C)(C)[C@H]1O[C@@H](O)[C@H]1O | 50 ± 1 | 13 ± 1
C[Si](C)(C)[C@@H](O)[C@H](O)C=O -> C[C@H]1O[Si](C)(C)[C@@H](O)[C@@H]1O | 66 ± 1 | -28 ± 1
C[Si](C)(C)[C@@H](O)[C@H](O)C=O -> C[Si](C)(C)/C(O)=C\C=O.O | 73 ± 1 | 5 ± 1
C[Si](C)(C)[C@@H](O)[C@H](O)C=O -> C[Si](C)(C)C(O)C=C=O.O | 92 ± 1 | 14 ± 1
N#CC[C@@H](O)[C@@H](O)C=O -> N#CCC=O.O/C=C/O | 45 ± 1 | 33 ± 1
N#CC[C@@H](O)[C@@H](O)C=O -> C=C=N.O=CC(O)C=O | 52 ± 1 | 44 ± 1
N#CC[C@@H](O)[C@@H](O)C=O -> N=C1C[C@@H](O)[C@H](C=O)O1 | 67 ± 1 | 1 ± 1
N#CC[C@@H](O)[C@@H](O)C=O -> N#CC/C=C(\O)C=O.O | 68 ± 1 | 6 ± 1
N#CC[C@@H](O)[C@@H](O)C=O -> C=C=N.O=C/C(O)=C\O | 69 ± 1 | 44 ± 1
N#CC[C@@H](O)[C@@H](O)C=O -> N#CCC(O)/C(O)=C\O | 78 ± 1 | 9 ± 1
O=C[C@@H](O)[C@@H](O)c1ccco1 -> O/C=C\O.O=Cc1ccco1 | 35 ± 1 | 23 ± 1
O=C[C@@H](O)[C@@H](O)c1ccco1 -> OC1=C2OC=C[C@@H]2[C@H](O)[C@H]1O | 74 ± 1 | 18 ± 1
O=C[C@@H](O)[C@@H](O)c1ccco1 -> O=CC(O)C=O.c1ccoc1 | 80 ± 1 | 20 ± 1
O=C[C@@H](O)[C@@H](O)c1ccco1 -> C=C=CC(=O)[C@H](O)[C@H](O)C=O | 88 ± 1 | 26 ± 1
C=C(C)[C@@H](O)[C@H](O)C=O -> C=C(C)C=O.O/C=C/O | 40 ± 1 | 25 ± 1
C=C(C)[C@@H](O)[C@H](O)C=O -> CC(C)=CO.O=CC=O | 42 ± 1 | 20 ± 1
C=C(C)[C@@H](O)[C@H](O)C=O -> C=C1C[C@@H](O)[C@@H](O)[C@@H]1O | 45 ± 1 | -5 ± 1
C=C(C)[C@@H](O)[C@H](O)C=O -> C=C1C[C@H](O)[C@@H](O)[C@@H]1O | 47 ± 1 | -5 ± 1
C=C(C)[C@@H](O)[C@H](O)C=O -> C=C(C)[C@@H](O)[C@@H]1O[C@@H]1O | 56 ± 1 | 15 ± 1
C=C(C)[C@@H](O)[C@H](O)C=O -> C=C(C)C(O)C=O.[C-]#[O+].[H][H] | 70 ± 1 | 27 ± 1
C=C(C)[C@@H](O)[C@H](O)C=O -> C=C(C)C(O)/C(O)=C\O | 79 ± 1 | 10 ± 1
C=C(C)[C@@H](O)[C@H](O)C=O -> C[C@@H]1CO[C@H](C=O)[C@@H]1O | 82 ± 1 | -5 ± 1
C#CC[C@@H](O)[C@@H](O)C=O -> C=C=C.O=CC(O)C=O | 45 ± 1 | 19 ± 1
C#CC[C@@H](O)[C@@H](O)C=O -> C#CC/C=C(\O)C=O.O | 65 ± 1 | 7 ± 1
C#CC[C@@H](O)[C@@H](O)C=O -> C=C1C[C@@H](O)[C@H](C=O)O1 | 66 ± 1 | -22 ± 1
C#CC[C@@H](O)[C@@H](O)C=O -> C=C1C[C@H]([C@@H](O)C=O)O1 | 77 ± 1 | -6 ± 1